Easiest reactions found, calculated (gas phase, no zero-point energy; reactants and products apart; closed-shell steps only; machine-learned potential)

# CCO.COCCN
  CCOC.NCCO   Ea = 320 ± 2 kJ/mol   energy change -7 ± 2 kJ/mol
  CC(O)CCN.CO   Ea = 410 ± 2 kJ/mol   energy change -38 ± 2 kJ/mol
  CC(C)O.NCCO   Ea = 415 ± 9 kJ/mol   energy change -61 ± 2 kJ/mol
  CCCOCCN.O   Ea = 431 ± 9 kJ/mol   energy change -60 ± 2 kJ/mol

* * *

# CCO.CS(=O)(=O)CN
  CCOS(C)(=O)(O)CN   Ea = 215 ± 3 kJ/mol   energy change 172 ± 3 kJ/mol
  CCNCS(C)(=O)=O.O   Ea = 333 ± 3 kJ/mol   energy change -23 ± 3 kJ/mol
  CC(O)S(C)(=O)(O)CN   Ea = 350 ± 3 kJ/mol   energy change 199 ± 3 kJ/mol

* * *

# C=[O+][O-].NCBr
  C=N.OOCBr   Ea = -37 ± 2 kJ/mol   energy change -109 ± 2 kJ/mol
  OOCNCBr   Ea = -9 ± 2 kJ/mol   energy change -209 ± 2 kJ/mol
  OOCBr.[CH]N   Ea = 13 ± 2 kJ/mol   energy change 41 ± 2 kJ/mol
  C=N.C=O.OBr   Ea = 46 ± 2 kJ/mol   energy change -153 ± 2 kJ/mol
  C=O.[O-][NH2+]CBr   Ea = 51 ± 2 kJ/mol   energy change -133 ± 2 kJ/mol